Lowest calculated barriers found (gas phase, electronic energies; relative to separate molecules; products apart, ions in contact; closed-shell steps only)

# CN1SC1N.NCC1(O)CS1
- C[N+]1(CC(O)([S-])CN)SC1N: Ea = 44.6 ± 0.8 kcal/mol; ΔE 5.3 ± 0.8 kcal/mol


# CC1=NNSC1(C)F
- CC1=NN[S+](F)[C-]1C: Ea = 34.4 ± 0.6 kcal/mol; ΔE 2.0 ± 0.6 kcal/mol  ([1,2] shift of a group)
- C/C(F)=C(C)\N=[NH+]/[S-]: Ea = 36.6 ± 0.6 kcal/mol; ΔE 24.4 ± 0.6 kcal/mol  (ring opening)
- C=C1SNN=C1C.F: Ea = 38.3 ± 0.6 kcal/mol; ΔE 10.2 ± 0.6 kcal/mol  (loss of hydrogen fluoride)
- C[C-]1[NH+]=NSC1(C)F: Ea = 56.4 ± 0.6 kcal/mol; ΔE 13.9 ± 0.6 kcal/mol  ([1,2] hydrogen shift)
- CC(C)(N=N)C(F)=S: Ea = 72.2 ± 0.6 kcal/mol; ΔE 13.5 ± 0.6 kcal/mol


# C/N=C(/C)C1OC=C1C
- C/N=C(C)\C=C(/C)C=O: Ea = 27.7 ± 0.7 kcal/mol; ΔE -28.5 ± 0.6 kcal/mol  (ring opening)
- C#CC.C/N=C(/C)C=O: Ea = 75.7 ± 0.6 kcal/mol; ΔE 16.4 ± 0.6 kcal/mol  (retro-[2+2] cycloaddition)


# COCOC(=O)C[NH+](C)C
- C=C(O)OCOC.C=[NH+]C: Ea = 77.2 ± 0.7 kcal/mol; ΔE 37.0 ± 0.7 kcal/mol
- C[NH+](C)CC1(O)COCO1: Ea = 88.6 ± 0.7 kcal/mol; ΔE 1.0 ± 0.7 kcal/mol
- C=[N+](C)C.COCOC=O: Ea = 101.6 ± 0.7 kcal/mol; ΔE 21.4 ± 0.7 kcal/mol


# C=C(C)N=C=C(N)SC
- CS/C(N)=C1\CC(C)=N1: Ea = 34.3 ± 0.7 kcal/mol; ΔE -11.7 ± 0.6 kcal/mol  (ring closure (ring of 4))
- CSC(=N)C1=NC1(C)C: Ea = 51.1 ± 0.6 kcal/mol; ΔE -2.8 ± 0.6 kcal/mol
- C=C=C.CSC(N)C#N: Ea = 54.1 ± 0.6 kcal/mol; ΔE 12.5 ± 0.6 kcal/mol


# CC/C=C(/N)OC(C)OC
- C=COC.CCCC(N)=O: Ea = 35.2 ± 0.7 kcal/mol; ΔE -5.9 ± 0.7 kcal/mol
- CCCC(=N)OC(C)OC: Ea = 58.2 ± 0.7 kcal/mol; ΔE -13.7 ± 0.7 kcal/mol  ([1,3] hydrogen shift)
- CC/C=C(/N)OC.CC=O: Ea = 64.9 ± 0.7 kcal/mol; ΔE 12.5 ± 0.7 kcal/mol  (loss of acetaldehyde)
- CC=O.CCC(C)C(N)=O: Ea = 69.5 ± 0.7 kcal/mol; ΔE -25.8 ± 0.7 kcal/mol  (loss of acetaldehyde)


# CC1(C#N)CP1.NCC(=S)CO
- CC1(C(=N)S/C(=C/N)CO)CP1: Ea = 24.6 ± 0.8 kcal/mol; ΔE -15.3 ± 0.8 kcal/mol  (addition)
- CC1(/C=N/S/C(=C/O)CN)CP1: Ea = 32.5 ± 0.8 kcal/mol; ΔE -6.4 ± 0.8 kcal/mol  (addition)


# C[C@@]12C[C@@H]1/C2=N/N
- C=C(C)C=C=NN: Ea = 42.0 ± 0.5 kcal/mol; ΔE -22.5 ± 0.5 kcal/mol
- C=CC(C)=C=NN: Ea = 51.5 ± 2.1 kcal/mol; ΔE -21.0 ± 0.5 kcal/mol


# CCP1C[C@@H](C)[C@@](C)(CN)C1
- C=C(CN)CP(CC)CCC: Ea = 108.8 ± 0.8 kcal/mol; ΔE 19.4 ± 0.8 kcal/mol
- C.CCP1C=C(CN)C(C)C1: Ea = 112.9 ± 0.8 kcal/mol; ΔE 17.3 ± 0.8 kcal/mol  (loss of methane)


# COC(C)(F)CCN
- C=C(CCN)OC.F: Ea = 50.1 ± 0.6 kcal/mol; ΔE 19.3 ± 0.6 kcal/mol  (loss of hydrogen fluoride)
- CO/C(C)=C\CN.F: Ea = 50.9 ± 0.6 kcal/mol; ΔE 22.4 ± 0.6 kcal/mol  (loss of hydrogen fluoride)
- CO/C(C)=C/CN.F: Ea = 51.1 ± 0.6 kcal/mol; ΔE 19.7 ± 0.6 kcal/mol  (loss of hydrogen fluoride)
- C=C(F)CCN.CO: Ea = 75.0 ± 0.6 kcal/mol; ΔE 26.0 ± 0.6 kcal/mol  (loss of methanol)
- CNCCC(C)(O)F: Ea = 75.8 ± 0.6 kcal/mol; ΔE -10.2 ± 0.6 kcal/mol
- C/C(F)=C/CN.CO: Ea = 76.6 ± 0.6 kcal/mol; ΔE 25.1 ± 0.6 kcal/mol  (loss of methanol)
- C.C=CN.CC(=O)F: Ea = 82.2 ± 0.6 kcal/mol; ΔE 10.2 ± 0.6 kcal/mol
- COC(C)(F)CC=N.[H][H]: Ea = 108.4 ± 0.6 kcal/mol; ΔE 29.6 ± 0.6 kcal/mol  (loss of hydrogen)


# O[C@@]1(Cl)O[C@@H]2CC[C@@H]21
- Cl.O=C1O[C@@H]2CC[C@H]12: Ea = 20.7 ± 0.6 kcal/mol; ΔE -4.9 ± 0.6 kcal/mol  (loss of hydrogen chloride)
- O=C(Cl)[C@H]1CC[C@H]1O: Ea = 38.4 ± 0.6 kcal/mol; ΔE -20.4 ± 0.6 kcal/mol
- O=CCC/C=C(/O)Cl: Ea = 51.5 ± 0.6 kcal/mol; ΔE -13.0 ± 0.6 kcal/mol
- C1=CCC1.O=C(O)Cl: Ea = 52.5 ± 0.6 kcal/mol; ΔE 0.5 ± 0.6 kcal/mol  (retro-[2+2] cycloaddition)


# C#CC(=N)N(CCC)NC
- C#C/C(N)=N\CCC.C=N: Ea = 49.3 ± 0.7 kcal/mol; ΔE -1.4 ± 0.7 kcal/mol
- C=C1C(=N)N(CCC)N1C: Ea = 72.8 ± 0.7 kcal/mol; ΔE -11.8 ± 0.7 kcal/mol
- C#CC(=N)NNC.C=CC: Ea = 83.2 ± 0.7 kcal/mol; ΔE 20.4 ± 0.7 kcal/mol  (loss of propene)